Easiest reactions found, calculated (electronic energies, gas phase; products apart; from a machine-learned potential, ±0.4 kcal/mol)

product, barrier, reaction energy (kcal/mol)

CC1=C2OCCC1(C)CO2
C=C.CC1=C(C)C(=O)OC1	11.8	-52.4